[1,3] hydrogen shift, calculated barrier and reaction energy (electronic energies, gas phase; closed-shell steps only; machine-learned potential)

(barrier, reaction energy; kcal/mol)
CC(C)=C=C=CO>>CC(C)=C=CC=O  48.2 ± 0.4  -19.2 ± 0.3
CC/C(N=O)=C(\C)NCN>>CCC(=N\[O-])/C(C)=N/C[NH3+]  52.1 ± 0.7  +47.4 ± 0.7
C=C1CCNC(=C)O1>>C=C1CCN=C(C)O1  53.9 ± 0.6  -15.8 ± 0.6
CC1=N[C@H](C=S)S[C@@H](C)C1>>C=C1C[C@H](C)S[C@@H](C=S)N1  68.8 ± 0.7  +9.6 ± 0.7
O=C(CCCO)SCc1ccncc1>>OCC/C=C(/O)SCc1ccncc1  72.5 ± 1.0  +19.5 ± 1.0
CSC(=O)CCC(C)=O>>CS/C(O)=C/CC(C)=O  73.8 ± 0.6  +17.2 ± 0.6